Isomers, calculated energies in kcal/mol (electronic energies, gas phase; best shapes found; machine-learned potential, ±0.6 kcal/mol)

| isomer | energy |
|---|---|
| CNC(=O)C(N)B(O)O | 0.0 |
| CN/C(=C/N)OB(O)O | 2.0 |
| C/N=C(/O)C(N)B(O)O | 19.2 |
| CN/C(O)=C(\N)B(O)O | 19.3 |
| COC(=N)C(N)B(O)O | 19.5 |